Loss of ethane, calculated barrier and reaction energy (gas phase, electronic energies; products apart; closed-shell steps only; machine-learned potential)

(barrier, reaction energy; kcal/mol)
C#CNC(C)(C)CC>>C#CN=C(C)C.CC  93.2 ± 0.6  14.2 ± 0.6
CCC(C)(N)OC(C)C>>CC.CC(=N)OC(C)C  95.0 ± 0.6  6.5 ± 0.6
CCC(N)(O)CO>>CC.NC(=O)CO  80.9 ± 0.5  -0.8 ± 0.5
C/C=C(\C)C(O)(O)CC>>C/C=C(\C)C(=O)O.CC  80.1 ± 0.4  -4.6 ± 0.4
C=C(O)C(C)CNCC>>C=C(O)C(C)C=N.CC  92.6 ± 2.1  15.2 ± 0.6
CCOC(F)C(C)(C)N>>CC.CC(C)(N)C(=O)F  83.7 ± 2.1  -4.3 ± 0.6
CCS/C=C(\O)CC>>CC.CCC(=O)C=S  65.7 ± 0.6  18.7 ± 0.6
CCC(=N)C(=N)C(C)C>>CC.CC(C)C(=N)C#N  107.7 ± 0.7  11.9 ± 0.6
CCC(=N)CNC[SiH3]>>CC.N#CCNC[SiH3]  103.1 ± 0.6  7.5 ± 0.6
CC/C(CO)=N\N>>CC.[NH-][N+]#CCO  87.5 ± 0.5  48.3 ± 0.5
CCC(N)(O)CO>>CC.N=C(O)CO  99.2 ± 0.5  11.9 ± 0.5
C=C(CC)/C(Cl)=C\N>>C=C=C(Cl)C=N.CC  82.8 ± 0.6  35.2 ± 0.6